Substituent effects on [R]NC(=O)NCl ([1,3] hydrogen shift), calculated (electronic energies, gas phase; closed-shell steps only; lowest routes found; from a machine-learned potential)

R = trimethylsilyl: C[Si](C)(C)NC(=O)NCl → C[Si](C)(C)[NH2+]/C([O-])=N/Cl

barrier, reaction energy (kcal/mol)
R = 4-methylphenyl, 42.6 ± 0.8, +23.7 ± 0.8
R = H, 46.7 ± 0.4, +27.5 ± 0.4
R = trimethylsilyl, 48.4 ± 0.6, +28.2 ± 0.6
R = methoxymethyl, 49.2 ± 0.6, +26.4 ± 0.6
R = acetoxy, 42.1 ± 0.7, +23.3 ± 0.6